Loss of methanethiol, calculated reaction energy (gas phase, electronic energies; products apart; closed-shell steps only; from a machine-learned potential, ±3 kJ/mol)

(reaction energy; kJ/mol)
CSC(C)(O)N(C)P>>CC(=O)N(C)P.CS  -18
CSC(C)(O)N(C)P>>C=C(O)N(C)P.CS  86
CSC1N=CCON1>>C1=CONC=N1.CS  87
CSC1N=CCON1>>C1=NC=NOC1.CS  51
COC(C)(CN(O)SC)NN>>COC(C)(CN=O)NN.CS  79
COC(C)(CN(O)SC)NN>>COC(C)(/C=N/O)NN.CS  11
C=CCC(O)SC(=N)SC>>C=CCC(O)SC#N.CS  70
CS/C(C)=C(\N)C(C)[SiH3]>>C=C=C(N)C(C)[SiH3].CS  169
CP(C)C(C)(N)CS>>CC(=N)P(C)C.CS  71